Computed reactions, easiest found (gas phase, no zero-point energy; machine-learned potential, ±0.6 kcal/mol)

reaction, barrier, reaction energy (kcal/mol)
C/C(=C\C1=[O+][BH2-]1)CCO -> C/C(=C\C1BO1)CCO | 42.0 | -14.4
C/C(=C\C1=[O+][BH2-]1)CCO -> [BH3-]/C(C#[O+])=C(/C)CCO | 49.3 | 15.6
C/C(=C\C1=[O+][BH2-]1)CCO -> CC1(CC2=[O+][BH2-]2)CCO1 | 58.1 | 11.2
C/C(=C\C1=[O+][BH2-]1)CCO -> BC(O)=C=C(C)CCO | 68.5 | 18.7
C/C(=C\C1=[O+][BH2-]1)CCO -> CC(/C=C1\BO1)CCO | 76.4 | -6.4
C/C(=C\C1=[O+][BH2-]1)CCO -> C[C@H]1CC[O+]2[BH2-]C(=O)[C@H]12 | 84.4 | -12.3